Calculated reactions, lowest barriers found (gas phase, electronic energies; machine-learned potential, ±0.8 kcal/mol)

Start: C=CC(=O)P1C(=O)[C@@H](O)[C@@H]1C
* C=C[C@]1(O)O[C@@H]2C(=O)P1[C@H]2C, activation energy 38.8 kcal/mol, ΔE = 5.9 kcal/mol
* C=CC(=O)P(C=C)/C(O)=C\O, activation energy 60.5 kcal/mol, ΔE = 14.6 kcal/mol
* C=CC(=O)P(CC)C(=O)C=O, activation energy 81.3 kcal/mol, ΔE = 0.5 kcal/mol